Calculated reactions, lowest barriers found (gas phase, electronic energies; products in contact; from a machine-learned potential, ±0.7 kcal/mol)

CC(=O)O[S+](C)C=C=O
1. CSC1OC(C)=[O+]C1=O; barrier 22.1 kcal/mol; ΔE = -15.9 kcal/mol
2. CC(=O)O.C[S+]=C=C=O; barrier 68.8 kcal/mol; ΔE = 20.6 kcal/mol  (loss of acetic acid)